Calculated reaction energies (gas phase, electronic energies; relative to the pair in contact; products in contact; ±4 kJ/mol)

{"reactant": "CN(C)/C=C/c1ccc(F)cc1.[Cl-]", "reactions_kj_mol": [{"product": "CCl.C[N-]/C=C/c1ccc(F)cc1", "reaction_energy": 159, "type": "substitution at carbon"}]}